Loss of ketene, calculated (gas phase, no zero-point energy; products apart; closed-shell steps only; from a machine-learned potential, ±0.03 eV)

(barrier, reaction energy; eV)
C#CON(CCN)B(C)O → C=C=O.CB(O)/N=C\CN: 0.84, -2.10
CC(=O)OC(O)CN → C=C=O.NCC(O)O: 3.46, 1.62
CC(=O)OC1CSC1 → C=C=O.OC1CSC1: 3.35, 1.75
C=NOC(F)OC(=C)O → C=C=O.C=NOC(O)F: 2.08, 0.35
CC(=O)OCC(O)OC(F)(F)F → C=C=O.OCC(O)OC(F)(F)F: 3.50, 1.72
O=CCC(O)c1ccccc1 → C=C=O.O/C=C1\C=CC=CC1: 3.70, 2.28